Computed reactions and their energies (gas phase, no zero-point energy; reactants and products apart; ±0.6 kcal/mol)

Reactions of OCC1SCCN=C1OC=S

| product | reaction energy (kcal/mol) | kind |
|---|---|---|
| O=C1C(CO)SCCN1C=S | -24.1 | [1,3] shift of a group |
| C=N/C(=C/CO)OC=S.C=S | 52.8 | retro-[4+2] cycloaddition |
| OCC1=C2OCSN2CCS1 | 13.0 |  |
| C=C/N=C(/OC=S)C(S)CO | 20.4 |  |
| C1CSC2COSCOC2=N1 | 12.2 |  |

---

Reactions of C=C1C(Cl)C1(C)C

| product | reaction energy (kcal/mol) | kind |
|---|---|---|
| C=C=CC(C)(C)Cl | -8.8 |  |
| C#CC(C)(C)CCl | -5.7 |  |
| C=CC(Cl)=C(C)C | -21.6 |  |
| C=C1[C@H](C)[C@@]1(C)Cl | -0.3 |  |

---

Reactions of C=C1CCBO1.Cc1ncoc1Cl

| product | reaction energy (kcal/mol) | kind |
|---|---|---|
| C=C1CCB(C2(Cl)OCN=C2C)O1 | -22.1 | addition |
| CC1=N[C@H](/C=C2\CCBO2)O[C@H]1Cl | -13.8 | addition |

---

Reactions of BN(CC)CC.FC1(F)OC1S

| product | reaction energy (kcal/mol) | kind |
|---|---|---|
| CCN(BSC1OC1(F)F)CC.[H][H] | -12.6 |  |

---

Reactions of CC1=C(C(=O)NCl)C1

| product | reaction energy (kcal/mol) | kind |
|---|---|---|
| CC1=C(/C(O)=N\Cl)C1 | 2.9 | [1,3] hydrogen shift |
| CC(C)=C1O/C1=N\Cl | 8.8 |  |
| C=C1CC1=C=O.NCl | 31.6 |  |
| CC1=CC1.O=C=NCl | 25.3 |  |
| CC1=C(N=C=O)C1.Cl | -14.8 | loss of hydrogen chloride |
| CC1=CC/1=C(\O)NCl | 25.6 | [1,5] hydrogen shift |

---

Reactions of FC1=N[C@H]2CS[C@@H]1[C@H]2F

| product | reaction energy (kcal/mol) | kind |
|---|---|---|
| C=S.FC1=CC(F)C=N1 | 48.1 | retro-[4+2] cycloaddition |